C=CC(=O)CC1CCC1 with 5 partners: lowest computed barriers found (electronic energies, gas phase; relative to separate molecules; from a machine-learned potential, ±0.8 kcal/mol)

- phosphoric acid → C=CC(O)(CC1CCC1)OP(=O)(O)O (barrier 3.7 kcal/mol, reaction energy -7.5 kcal/mol)
- nitrone → CN1CC(C(=O)CC2CCC2)CO1 (barrier 11.5 kcal/mol, reaction energy -28.3 kcal/mol)
- hydrogen chloride → O/C(=C\CCl)CC1CCC1 (barrier 13.1 kcal/mol, reaction energy -8.4 kcal/mol)
- dimethylborane → CBC(CC)C(=O)CC1CCC1 (barrier 18.4 kcal/mol, reaction energy -21.7 kcal/mol)
- acetic acid → CC(=O)OCCC(=O)CC1CCC1 (barrier 54.3 kcal/mol, reaction energy -14.6 kcal/mol)